Calculated reaction energies (gas phase, electronic energies; reactants and products apart)

reaction, reaction energy (eV)
N=C(CO)[C@H](C=O)[C@@H](F)Cl -> N=C1CO[C@@H](O)[C@@H]1[C@@H](F)Cl | -0.35 ± 0.03
N=C(CO)[C@H](C=O)[C@@H](F)Cl -> N/C(CO)=C(\C=O)C(F)Cl | -0.45 ± 0.03
N=C(CO)[C@H](C=O)[C@@H](F)Cl -> Cl.N=C(CO)/C(C=O)=C/F | +0.59 ± 0.03
N=C(CO)[C@H](C=O)[C@@H](F)Cl -> F.N=C(CO)/C(C=O)=C\Cl | +0.42 ± 0.03
N=C(CO)[C@H](C=O)[C@@H](F)Cl -> N=C(CO)/C(=C/O)C(F)Cl | +0.13 ± 0.03
CC(C#N)/N=[S+]\[C-]1CCC(F)=N1 -> C/C(C#N)=N/SC1=[NH+][C-](F)CC1 | +0.68 ± 0.04
CC(C#N)/N=[S+]\[C-]1CCC(F)=N1 -> C[C@H](C#N)/N=[S+]\[C@@H]1CC=C(F)[N-]1 | +1.26 ± 0.10
C1=CNCN=1.C1S[C@H]2CO[C@@H]12 -> C1=NCN[C@H]1[C@]12CS[C@H]1CO2 | -3.50 ± 0.03
C1=CNCN=1.C1S[C@H]2CO[C@@H]12 -> [O-]C[C@@H]1SC[C@H]1C1=NC[NH+]=C1 | -1.54 ± 0.09
C1=CNCN=1.C1S[C@H]2CO[C@@H]12 -> C1N=C2C[C@@H]3SC[C@@H]3O[C@@H]2N1 | -4.50 ± 0.03
S=C1CCNC1.SC1CN=CO1 -> S[C@H]1CN[C@H](SC2=CCNC2)O1 | -0.25 ± 0.04
S=C1CCNC1.SC1CN=CO1 -> S[C@H]1C=N[C@H]([C@]2(S)CCNC2)O1 | -0.79 ± 0.04